Reactions found by calculation (gas phase, electronic energies; products apart; closed-shell steps only; machine-learned potential)

C[CH2:4][O:3][NH:2]C(C=N)=[CH2:1] → C[CH:4]=[O:3].N=CC([CH3:1])=[NH:2] (loss of acetaldehyde): broken N2–O3, C4–H5; formed C1–H5; Ea = 32 ± 1 kcal/mol; reaction energy -31 ± 1 kcal/mol

CCO[NH:2]C(C=N)=[CH2:1] → CCO/[N:2]=C(\C=N)[CH3:1] ([1,3] hydrogen shift): broken N2–H3; formed C1–H3; Ea = 62 ± 1 kcal/mol; reaction energy -11 ± 1 kcal/mol

CCC[C:1](/N=C(\C)O)([OH:2])[Br:3] → CCC[C:1](/N=C(\C)O)=[O:2].[BrH:3] (loss of hydrogen bromide): broken C1–Br3, O2–H4; formed Br3–H4; Ea = 16 ± 1 kcal/mol; reaction energy 2 ± 1 kcal/mol

CCC[C:1](O)(/N=[C:3](\C)O)[Br:2] → CCC/[C:1](O)=N\[C:3](C)(O)[Br:2] ([1,3] shift of a group): broken C1–Br2; formed Br2–C3; Ea = 22 ± 1 kcal/mol; reaction energy 0 ± 1 kcal/mol

CCC[C:1](O)(/N=C(/O)[CH3:3])[Br:2] → CCC/[C:1](O)=N/C(O)=[CH2:3].[BrH:2] (loss of hydrogen bromide): broken C1–Br2, C3–H4; formed Br2–H4; Ea = 25 ± 1 kcal/mol; reaction energy 18 ± 1 kcal/mol

CCCC(O)(Br)/[N:1]=C(\C)[OH:2] → CCCC(O)(Br)[NH:1]C(C)=[O:2] ([1,3] hydrogen shift): broken O2–H3; formed N1–H3; Ea = 32 ± 1 kcal/mol; reaction energy -15 ± 1 kcal/mol

C[C:1]1(C)C(F)=[CH:4]C[CH2:3][O:2]1 → C[C:1](C)=C(F)[CH2:4]C[CH:3]=[O:2] (rearrangement): broken C1–O2, C3–H5; formed C4–H5; Ea = 77 ± 1 kcal/mol; reaction energy 2 ± 1 kcal/mol

CC1(C)C(F)=C[CH2:3][CH2:2][O:1]1 → CC(C)(/C(F)=C\[CH:3]=[CH2:2])[OH:1] (rearrangement): broken O1–C2, C3–H4; formed O1–H4; Ea = 77 ± 1 kcal/mol; reaction energy 11 ± 1 kcal/mol

C[C:2]1([CH3:1])OC[CH2:3]C=C1F → C[C:2]1=C(F)C=[CH:3]CO1.[CH4:1] (loss of methane): broken C1–C2, C3–H4; formed C1–H4; Ea = 83 ± 1 kcal/mol; reaction energy 21 ± 1 kcal/mol

C[C:1]1(C)C(F)=CC[CH2:3][O:2]1 → C[CH:1](C)/C(F)=C\C[CH:3]=[O:2] (rearrangement): broken C1–O2, C3–H4; formed C1–H4; Ea = 91 ± 2 kcal/mol; reaction energy 5 ± 1 kcal/mol

CN1CC(=N)[CH2:1][C:2]1(C)[F:3] → CN1CC(=N)[CH:1]=[C:2]1C.[FH:3] (loss of hydrogen fluoride): broken C1–H4, C2–F3; formed F3–H4; Ea = 33 ± 1 kcal/mol; reaction energy 11 ± 1 kcal/mol

CN1CC(=N)C[C:1]1([CH3:2])[F:3] → CN1CC(=N)C[C:1]1=[CH2:2].[FH:3] (loss of hydrogen fluoride): broken C1–F3, C2–H4; formed F3–H4; Ea = 34 ± 1 kcal/mol; reaction energy 18 ± 1 kcal/mol

C[N:1]1CC(=N)C[C:2]1(F)[CH3:3] → C[NH:1]CC(=N)C[C:2](F)=[CH2:3] (rearrangement): broken N1–C2, C3–H4; formed N1–H4; Ea = 73 ± 1 kcal/mol; reaction energy 24 ± 1 kcal/mol

CN1C(C)(F)C[C:2](=[NH:3])[CH2:1]1 → CN(C(C)(F)C[C:2]#[N:3])[CH3:1] (rearrangement): broken C1–C2, N3–H4; formed C1–H4; Ea = 98 ± 1 kcal/mol; reaction energy 5 ± 1 kcal/mol